Lowest calculated barriers found (gas phase, no zero-point energy; products apart; closed-shell steps only)

**OCOCOCS**

| product | reaction energy (kcal/mol) | barrier (kcal/mol) |
|---|---|---|
| C=O.C=O.OCS | +32.4 ± 0.5 | 42.2 ± 0.5 |
| C=O.OCOCS | +15.8 ± 0.5 | 42.4 ± 0.5 |
| C=S.OCOCO | +19.1 ± 0.5 | 42.4 ± 0.5 |
| COCS.O=CO | -5.1 ± 0.5 | 76.7 ± 0.5 |


**CCN=C1CCCCC1**

| product | reaction energy (kcal/mol) | barrier (kcal/mol) |
|---|---|---|
| CCNC1=CCCCC1 | +1.7 ± 0.6 | 66.8 ± 0.6 |
| C=C.N=C1CCCCC1 | +20.0 ± 0.6 | 72.5 ± 0.7 |
| CCCCCCCC#N | -2.4 ± 0.6 | 101.7 ± 2.1 |